Easiest reactions found, calculated (gas phase, electronic energies; products apart; machine-learned potential)

Reactions of O[C@@H]1C[C@]12CO[C@H]2S
- OC[C@@]1(C=S)C[C@H]1O: barrier 35 ± 1 kcal/mol, ΔE = -15 ± 1 kcal/mol
- C=C1CC1O.O=CS: barrier 64 ± 1 kcal/mol, ΔE = 11 ± 1 kcal/mol  (retro-[2+2] cycloaddition)
- C=C1CO[C@@H](S)[C@@H]1O: barrier 69 ± 2 kcal/mol, ΔE = -27 ± 1 kcal/mol
- C[C@@]1(C=O)CO[C@H]1S: barrier 72 ± 1 kcal/mol, ΔE = -20 ± 1 kcal/mol